Reactions found by calculation (electronic energies, gas phase; reactants and products apart; closed-shell steps only; ±0.03 eV)

C=[C:2]=C/C=[CH:3]/N.NSS[CH2:1]NO>>C=[CH:2]/C=C\[C@H:3](N)[C@@H:1](NO)SSN
broken C1–H4; formed C1–C3, H4–C2
energy change -1.35 eV   Ea = 1.79 eV

* * *

CB1C[C@@H]1[C@@H:3]([S:2]C(Cl)=[CH2:1])[NH2:4]>>CB1CC1[CH:3]=[NH:4].ClC([CH3:1])=[S:2]
broken S2–C3, N4–H5; formed C1–H5
energy change 0.42 eV   Ea = 1.19 eV

CB1C[C@@H:4]1[C@H:3](N)[S:2]C(Cl)=[CH2:1]>>CB1C/[C:4]1=[CH:3]/N.ClC([CH3:1])=[S:2]
broken S2–C3, C4–H5; formed C1–H5
energy change 0.67 eV   Ea = 1.47 eV